Lowest calculated barriers found (gas phase, no zero-point energy; reactants and products apart; closed-shell steps only; ±0.7 kcal/mol)

Start: COC(=O)/C=C/c1ccco1.F
- COC(O)(F)/C=C/c1ccco1: Ea = 34 kcal/mol   ΔE = 6 kcal/mol
- COC(=O)CC(F)c1ccco1: Ea = 48 kcal/mol   ΔE = -6 kcal/mol
- COC(=O)/C=C/C1(F)CC=CO1: Ea = 52 kcal/mol   ΔE = 4 kcal/mol
- COC(=O)C/C=C1/OC=CC1F: Ea = 53 kcal/mol   ΔE = 11 kcal/mol
- COC(=O)/C=C/[C@@H]1OC=C[C@H]1F: Ea = 57 kcal/mol   ΔE = 10 kcal/mol
- COC(=O)C(F)Cc1ccco1: Ea = 58 kcal/mol   ΔE = -4 kcal/mol
- COC(=O)C(F)/C=C1/CC=CO1: Ea = 69 kcal/mol   ΔE = 14 kcal/mol

Start: C/N=C/[C@@H](O)ON1C[C@@H]1O
- C/N=C/C(O)O.C=NC=O: Ea = 35 kcal/mol   ΔE = -36 kcal/mol
- C/N=C/C(O)ONCC=O: Ea = 47 kcal/mol   ΔE = -16 kcal/mol

Start: C#C[C@@H](N)[C@H](Cl)CPN
- C#CC(N)C=C.NPCl: Ea = 44 kcal/mol   ΔE = 6 kcal/mol
- C#C.N=CC(Cl)CPN: Ea = 82 kcal/mol   ΔE = 23 kcal/mol
- C=C1N[C@H]1[C@H](Cl)CPN: Ea = 93 kcal/mol   ΔE = 7 kcal/mol

Start: COC(=O)/C=C/OC(C)=O.[N-]=[N+]=N
- COC(=O)[C@@H]1NN=N[C@H]1OC(C)=O: Ea = 23 kcal/mol   ΔE = -22 kcal/mol
- CC(=O)N=[N+]=[N-].CO/C(O)=C/C=O: Ea = 32 kcal/mol   ΔE = 4 kcal/mol
- COC(=O)C(COC(C)=O)N=[N+]=[N-]: Ea = 32 kcal/mol   ΔE = -15 kcal/mol
- COC(=O)CC(N=[N+]=[N-])OC(C)=O: Ea = 45 kcal/mol   ΔE = -21 kcal/mol
- CC(=O)O/C=C/C(=O)O.CN=[N+]=[N-]: Ea = 77 kcal/mol   ΔE = -4 kcal/mol

Start: C#C/C=C\C(=O)OC.P
- C#CC(P)/C=C(\O)OC: Ea = 43 kcal/mol   ΔE = 2 kcal/mol
- C#CCC(P)C(=O)OC: Ea = 49 kcal/mol   ΔE = -24 kcal/mol

Start: NP(O)C(N)(F)OC#CF
- N=C(F)P(N)O.O=C=CF: Ea = 21 kcal/mol   ΔE = -20 kcal/mol
- F.N=C(OC#CF)P(N)O: Ea = 50 kcal/mol   ΔE = 10 kcal/mol
- N=PC(N)(F)OC#CF.O: Ea = 57 kcal/mol   ΔE = 43 kcal/mol

Start: C=CC(F)C(=O)C(=O)F
- C=CC(F)C(=O)F.[C-]#[O+]: Ea = 40 kcal/mol   ΔE = -4 kcal/mol
- O=C=C(F)OC/C=C\F: Ea = 61 kcal/mol   ΔE = 48 kcal/mol
- C#C.O=C(F)/C(O)=C\F: Ea = 70 kcal/mol   ΔE = 46 kcal/mol
- C=C/C(F)=C(\O)C(=O)F: Ea = 71 kcal/mol   ΔE = -4 kcal/mol

Start: CC/C=C(\O)C#CSCC
- CC/C=C(\O)C1=C(CC)S1: Ea = 61 kcal/mol   ΔE = 9 kcal/mol
- CCCC(=O)C#CSCC: Ea = 63 kcal/mol   ΔE = -9 kcal/mol
- CCSC1=CC(=O)C1CC: Ea = 70 kcal/mol   ΔE = -24 kcal/mol
- CCSC=C=C(O)C1CC1: Ea = 80 kcal/mol   ΔE = 9 kcal/mol